Lowest calculated barriers found (gas phase, electronic energies; from a machine-learned potential)

reaction, reaction energy, barrier (kJ/mol)
C=C[C@]12N[C@H]1CO2 >> C=CC1=[NH+][CH-]CO1  -6 ± 2  118 ± 9
C=C[C@]12N[C@H]1CO2 >> C=CNC(=O)C=C  -214 ± 2  136 ± 9
C=C[C@]12N[C@H]1CO2 >> C=CC1=NC1CO  -38 ± 2  201 ± 2